Isomers by computed energy, kcal/mol (gas phase, electronic energies; best shapes found; ±0.4 kcal/mol)

FC1=NCC(C[SiH3])C1 < C/C(F)=N\C/C=C/[SiH3] < C=C(F)N1CC1C[SiH3] < C[C@H](F)N1C[C@H]1C=[SiH2]
0.0, 16.5, 36.0, 51.4

CC(=N)/N=C\S < C/C(=C\S)N=N < CC1(CS)N=N1 < CC1(C=S)NN1 < C[C@]12NN1[C@H]2S
0.0, 25.5, 31.3, 37.8, 58.9